Loss of hydrogen bromide: 12 computed examples (electronic energies, gas phase; products apart; closed-shell steps only)

reaction energy, barrier in eV
CC(C)C(C)(Br)PO>>Br.C/C(=P/O)C(C)C  0.69 ± 0.03  1.89 ± 0.02
C=C(CCC(C)Br)SC>>Br.C=C(C/C=C/C)SC  1.05 ± 0.03  2.34 ± 0.03
CCC(O)=C=C=C(C)Br>>Br.C=C=C=C=C(O)CC  1.31 ± 0.03  2.54 ± 0.09
C/C=C(\OC)C(S)Br>>Br.C=C/C(=C\S)OC  0.55 ± 0.03  2.05 ± 0.02
CC1(Br)N=NON1>>Br.Cc1nnon1  -0.61 ± 0.03  0.80 ± 0.02
CC(C)C(C)(Br)PO>>Br.CC(C)=C(C)PO  0.90 ± 0.03  2.06 ± 0.02
C/C=C(\CBr)CCF>>Br.C=CC(=C)CCF  0.82 ± 0.02  1.76 ± 0.03
C#C[C@@H](C)[C@@H](Br)CN>>Br.C#C/C(C)=C/CN  0.84 ± 0.03  2.41 ± 0.03
CSCSC(=O)Br>>Br.O=C1CSCS1  0.13 ± 0.02  2.67 ± 0.02
[SiH3]OCC#CC(Br)SBr>>Br.[SiH3]OC=C=C=CSBr  0.83 ± 0.03  1.98 ± 0.03
CC(C)C(C)(Br)PO>>Br.C=C(PO)C(C)C  1.01 ± 0.03  2.19 ± 0.02
CO[C@@H]1[C@H](N)[C@@H](N)[C@H]1CBr>>Br.C=C1[C@H](N)[C@@H](N)[C@H]1OC  0.98 ± 0.03  2.53 ± 0.03